Isomers, calculated energies in kcal/mol (gas phase, electronic energies; best shapes found; ±0.5 kcal/mol)

CC/C(CO)=N\COC  0.0
C=NC(CC)(CO)OC  3.0
CC/C(=C\O)NCOC  5.6
CCC1(NCOC)CO1  14.5

CC(C)=C(N)C=O  0.0
C=C(C)/C(N)=C/O  8.5
C=C(C)/C(N)=C\O  14.8
CC1=C(N)C(O)C1  18.2
CC(=C=N)CCO  23.6
C[C@H]1C[C@@H]2O[C@]12N  31.9
CC1=C([NH3+])C(O)[CH-]1  80.5